Computed reactions and their energies (gas phase, no zero-point energy; relative to separate molecules; products apart, ions in contact; closed-shell steps only)

reactant: CC1=C(Br)[SiH2]1.COB1C=C1C
product: C=C1[SiH2][C@@]1(Br)[C@@H]1B(OC)[C@H]1C
reaction energy: -7.1 ± 0.8 kcal/mol

reactant: CC1=C(Br)[SiH2]1.COB1C=C1C
product: C=C1B(OC)[C@@H]1[C@@]1(C)[SiH2][C@@H]1Br
reaction energy: -4.3 ± 0.8 kcal/mol

reactant: CC1=C(Br)[SiH2]1.COB1C=C1C
product: COB(Br)/C(C)=C\C1=C(C)[SiH2]1
reaction energy: -67.4 ± 0.8 kcal/mol

reactant: C/C=C/C(C)/N=N/C
product: C=NN1[C@@H](C)[C@@H]1CC
reaction energy: 12.3 ± 0.6 kcal/mol

reactant: C/C=C/C(C)/N=N/C
product: C=NN1[C@H](C)[C@@H]1CC
reaction energy: 11.2 ± 0.6 kcal/mol

reactant: C/C=C/C(C)/N=N/C
product: C/C=C/C(C)=N\NC
reaction energy: -4.1 ± 0.6 kcal/mol

reactant: C/C=C/C(C)/N=N/C
product: C=NNC(C)/C=C/C
reaction energy: 2.0 ± 0.6 kcal/mol

reactant: CONCBCN
product: CO.N=CBCN
reaction energy: -17.6 ± 0.5 kcal/mol

reactant: CCSC1CC1.ClC1=NOCO1
product: C1ON=C(CCSC2CC2)O1.Cl
reaction energy: -16.0 ± 0.8 kcal/mol

reactant: C#C/N=C(/N=O)NC
product: C=C=N/C(N=O)=N/C
reaction energy: -1.4 ± 2.1 kcal/mol

reactant: C#C/N=C(/N=O)NC
product: CC=C=NC(=N)N=O
reaction energy: -9.6 ± 0.6 kcal/mol

reactant: C#C/N=C(/N=O)NC
product: C#C/N=C\[NH+]=C.[N-]=O
reaction energy: 32.0 ± 2.1 kcal/mol

reactant: CP1C[C@@](Br)(CS)[C@@H](Cl)CO1
product: Br.CP1C=C(CS)C(Cl)CO1
reaction energy: 18.1 ± 0.8 kcal/mol

reactant: CP1C[C@@](Br)(CS)[C@@H](Cl)CO1
product: CP1CC(Br)(CS)C=CO1.Cl
reaction energy: 14.7 ± 0.8 kcal/mol

reactant: CP1C[C@@](Br)(CS)[C@@H](Cl)CO1
product: Br.CP1C/C(=C/S)C(Cl)CO1
reaction energy: 18.1 ± 0.8 kcal/mol

reactant: CP1C[C@@](Br)(CS)[C@@H](Cl)CO1
product: C=C(Cl)C(Br)(CS)CP(C)O
reaction energy: 12.6 ± 0.8 kcal/mol

reactant: CP1C[C@@](Br)(CS)[C@@H](Cl)CO1
product: C/P=C/[C@@](Br)(CS)[C@@H](Cl)CO
reaction energy: 34.3 ± 0.8 kcal/mol

reactant: CP1C[C@@](Br)(CS)[C@@H](Cl)CO1
product: CPC[C@@](Br)(CS)[C@@H](Cl)C=O
reaction energy: 26.6 ± 0.8 kcal/mol

reactant: CP1C[C@@](Br)(CS)[C@@H](Cl)CO1
product: C=S.CP1C[C@H](Br)[C@@H](Cl)CO1
reaction energy: 27.8 ± 0.8 kcal/mol

reactant: CN1C=CO1
product: C/N=C/C=O
reaction energy: -57.3 ± 0.4 kcal/mol

reactant: CN1C=CO1
product: C/N=C\C=O
reaction energy: -50.7 ± 0.4 kcal/mol

reactant: O=C[C@@H](S)[Si@]1(P)CCCNC1
product: O/C=C(/S)[Si]1(P)CCCNC1
reaction energy: 5.7 ± 0.8 kcal/mol

reactant: O=C[C@@H](S)[Si@]1(P)CCCNC1
product: P[Si]1(C=S)CCCNC1.[C-]#[O+].[H][H]
reaction energy: 40.2 ± 0.8 kcal/mol

reactant: O=C[C@@H](S)[Si@]1(P)CCCNC1
product: S[C@@H]1COP[Si@]12CCCNC2
reaction energy: -5.2 ± 0.8 kcal/mol

reactant: O=C[C@@H](S)[Si@]1(P)CCCNC1
product: C=O.P[Si]1(C=S)CCCNC1
reaction energy: 35.0 ± 0.8 kcal/mol

reactant: O=C[C@@H](S)[Si@]1(P)CCCNC1
product: O=CN1CCC[Si](P)(CS)C1
reaction energy: -15.6 ± 0.8 kcal/mol

reactant: C=C(O)C(C)(Cl)COC
product: C=C(O)/C(C)=C/OC.Cl
reaction energy: 12.4 ± 0.6 kcal/mol

reactant: C=C(O)C(C)(Cl)COC
product: COCC(C)(Cl)C(C)=O
reaction energy: -11.3 ± 0.6 kcal/mol

reactant: C=C(O)C(C)(Cl)COC
product: C=O.CC/C(O)=C(/C)Cl
reaction energy: 10.8 ± 0.6 kcal/mol

reactant: C=C(O)C(C)(Cl)COC
product: C=C=O.COCC(C)Cl
reaction energy: 16.3 ± 0.6 kcal/mol

reactant: C#C[C@@H](C)[C@@](C)(F)NCC
product: C#C/C(C)=C(\C)NCC.F
reaction energy: 12.9 ± 0.7 kcal/mol

reactant: C#C[C@@H](C)[C@@](C)(F)NCC
product: C#C/C(C)=C(/C)F.CCN
reaction energy: 24.2 ± 0.7 kcal/mol

reactant: C#C[C@@H](C)[C@@](C)(F)NCC
product: C=C1[C@@H](C)[C@@](C)(F)N1CC
reaction energy: -13.9 ± 0.7 kcal/mol

reactant: C#C[C@@H](C)[C@@](C)(F)NCC
product: C=C1[C@H](C)N[C@](C)(F)[C@@H]1C
reaction energy: -34.0 ± 0.7 kcal/mol

reactant: C#C[C@@H](C)[C@@](C)(F)NCC
product: C#CCC.CC/N=C(/C)F
reaction energy: 15.9 ± 0.7 kcal/mol

reactant: C#C[C@@H](C)[C@@](C)(F)NCC
product: C.C#CC(C)/C(F)=N/CC
reaction energy: 16.0 ± 0.7 kcal/mol

reactant: C#C[C@@H](C)[C@@](C)(F)NCC
product: C=C1C[C@H]1[C@@](C)(F)NCC
reaction energy: 5.8 ± 0.7 kcal/mol

reactant: C=C1C(=S)C1(C)C#CC
product: C=C=C1[C@@]2(C)C(=S)[C@]12C
reaction energy: -3.8 ± 0.6 kcal/mol

reactant: CC(C)=C=CCF
product: C=CC(F)=C(C)C
reaction energy: -16.5 ± 0.5 kcal/mol

reactant: CC(C)=C=CCF
product: C=C(C)/C=C\CF
reaction energy: -9.9 ± 0.5 kcal/mol

reactant: CC(C)=C=CCF
product: C=C=C=C(C)C.F
reaction energy: 18.0 ± 0.5 kcal/mol

reactant: CC(C)=C=CCF
product: CC(C)=C1CC1F
reaction energy: 6.4 ± 0.5 kcal/mol

reactant: CC(C)=C=CCF
product: CC(C)(F)C1=CC1
reaction energy: 16.1 ± 0.5 kcal/mol